Calculated barriers (gas phase, no zero-point energy; from a machine-learned potential)

{
  "reactant": "COC1SC1=C=CCl",
  "reactions_kj_mol": [
    {
      "product": "C/[O+]=C/C([S-])=C=CCl",
      "barrier": 120,
      "error": 9,
      "type": "ring opening"
    },
    {
      "product": "C#CC(=S)C(Cl)OC",
      "barrier": 166,
      "error": 2
    },
    {
      "product": "COC(S)=C=C=CCl",
      "barrier": 208,
      "error": 9
    },
    {
      "product": "COC(=S)C=C=CCl",
      "barrier": 218,
      "error": 2
    },
    {
      "product": "CO/C=C(/S)C#CCl",
      "barrier": 219,
      "error": 2
    },
    {
      "product": "C/C(=C/Cl)C(=S)C=O",
      "barrier": 243,
      "error": 2
    }
  ]
}